Computed reactant, transition state and product (gas phase, electronic energies; machine-learned potential, ±0.6 kcal/mol)

CC[Si](C)(CN)OC → CC[Si](C)(N)COC

23
reactant, positions in Å
C -0.073 -2.468 -1.360
C 0.779 -1.257 -0.973
Si -0.044 -0.123 0.265
C -0.555 -1.049 1.793
C 1.161 1.258 0.678
N 0.522 2.347 1.429
O -1.437 0.501 -0.342
C -1.440 1.530 -1.314
H -0.272 -3.102 -0.495
H 0.420 -3.084 -2.111
H -1.037 -2.156 -1.764
H 1.739 -1.587 -0.562
H 1.026 -0.673 -1.865
H -1.344 -1.763 1.554
H -0.949 -0.372 2.552
H 0.281 -1.599 2.227
H 1.545 1.670 -0.261
H 2.029 0.813 1.186
H 1.211 2.996 1.784
H 0.021 1.992 2.230
H -2.473 1.811 -1.503
H -0.897 2.405 -0.954
H -0.999 1.189 -2.254

23
transition state, 75 kcal/mol above the reactant
C -0.809 0.081 2.403
C -1.175 -0.755 1.175
Si -0.097 -0.435 -0.318
C 1.750 -0.521 -0.065
C -0.815 0.103 -1.870
N -0.326 -2.059 -1.225
O -0.332 1.438 -0.286
C 0.695 2.372 -0.511
H -0.874 1.143 2.178
H -1.469 -0.133 3.245
H 0.212 -0.127 2.729
H -2.214 -0.555 0.893
H -1.121 -1.820 1.411
H 2.288 -0.441 -1.012
H 2.008 -1.487 0.372
H 2.120 0.267 0.591
H -0.226 0.360 -2.747
H -1.887 0.189 -2.021
H -1.138 -2.653 -1.142
H 0.374 -2.492 -1.810
H 0.267 3.308 -0.872
H 1.234 2.574 0.419
H 1.426 2.020 -1.248

23
product, +11 kcal/mol relative to the reactant
C -0.922 -0.075 2.250
C -1.112 -1.117 1.143
Si 0.087 -0.978 -0.279
C 1.858 -1.124 0.272
C -0.111 0.691 -1.144
N -0.261 -2.268 -1.362
O 0.282 1.750 -0.280
C 0.176 3.004 -0.912
H -1.044 0.937 1.866
H -1.635 -0.221 3.060
H 0.079 -0.136 2.678
H -2.131 -1.056 0.746
H -1.011 -2.125 1.554
H 2.529 -1.188 -0.586
H 2.007 -2.012 0.885
H 2.149 -0.247 0.851
H 0.503 0.702 -2.057
H -1.151 0.835 -1.473
H -1.209 -2.507 -1.596
H 0.363 -2.504 -2.115
H -0.854 3.198 -1.228
H 0.482 3.761 -0.195
H 0.824 3.053 -1.792

Changing bonds at start, saddle and product (Å; atoms numbered as listed): Si3–O7 1.64, 1.89, 2.73; C5–N6 1.47, 2.31, 2.97; Si3–N6 2.79, 1.87, 1.72; C5–O7 2.89, 2.13, 1.42